Calculated start, saddle point and product (gas phase, no zero-point energy; ±3 kJ/mol)

BC#CSCC(C)CB → B[C@H]1BC[C@H](C)CS[C]1

21
reactant, positions in Å
B 2.2 2.1 2.4
C 1.6 0.8 2.0
C 1.1 -0.3 1.8
S 0.5 -1.8 1.5
C -1.0 -1.4 0.5
C -0.7 -1.2 -1.0
C -2.0 -0.7 -1.6
C 0.4 -0.1 -1.2
B 0.4 1.2 -0.4
H 3.2 2.2 3.0
H 1.7 3.1 2.0
H -1.5 -0.6 1.0
H -1.6 -2.3 0.7
H -0.4 -2.1 -1.4
H -1.9 -0.6 -2.7
H -2.3 0.2 -1.2
H -2.8 -1.4 -1.4
H 0.4 0.1 -2.2
H 1.4 -0.6 -1.0
H -0.6 1.6 0.2
H 1.2 2.0 -0.5

21
transition state, 114 kJ/mol above the reactant
B 2.0 2.0 2.2
C 1.2 0.8 1.5
C 1.1 -0.5 1.9
S 0.1 -1.7 1.8
C -1.2 -1.1 0.6
C -0.6 -1.1 -0.8
C -1.7 -1.3 -1.8
C 0.3 0.2 -1.1
B 0.9 1.2 -0.0
H 3.0 1.8 2.7
H 1.5 3.1 2.1
H -1.6 -0.1 0.9
H -2.0 -1.8 0.7
H 0.1 -1.9 -0.9
H -1.3 -1.3 -2.9
H -2.4 -0.5 -1.8
H -2.2 -2.2 -1.7
H -0.4 0.9 -1.7
H 1.0 -0.1 -1.8
H 0.0 1.5 0.9
H 1.4 2.1 -0.4

21
product, 60 kJ/mol relative to the reactant
B 1.7 2.3 1.9
C 0.8 1.1 1.5
C 1.2 -0.2 2.1
S 0.3 -1.5 1.7
C -1.1 -1.2 0.5
C -0.5 -1.0 -0.9
C -1.7 -1.1 -1.9
C 0.2 0.3 -1.0
B 1.3 0.6 0.1
H 2.8 2.1 2.3
H 1.3 3.4 1.8
H -1.7 -0.4 0.9
H -1.7 -2.1 0.6
H 0.2 -1.8 -1.1
H -1.3 -1.0 -2.9
H -2.4 -0.4 -1.7
H -2.2 -2.1 -1.9
H -0.6 1.1 -1.0
H 0.6 0.4 -2.0
H -0.3 1.3 1.4
H 2.4 0.3 -0.1

Changing bonds at start, saddle and product (Å; atoms numbered as listed): B9-H20 1.19, 1.28, 2.17; C2-B9 2.73, 1.66, 1.61; C2-H20 2.98, 1.54, 1.09


COC(=O)CC(C)(O)S → COC(=O)CC(C)=S.O (loss of water)

19
reactant, positions in Å
C 1.3 2.8 1.5
O 0.3 1.8 1.4
C 0.2 1.2 0.2
O 1.0 1.5 -0.7
C -0.8 0.1 0.1
C -0.3 -1.1 -0.7
C -1.4 -2.2 -0.8
O 0.1 -0.8 -2.0
S 1.1 -1.8 0.4
H 1.1 3.2 2.5
H 2.2 2.4 1.4
H 1.1 3.6 0.8
H -1.7 0.5 -0.5
H -1.2 -0.2 1.1
H -2.2 -1.7 -1.4
H -1.8 -2.5 0.2
H -1.0 -3.0 -1.4
H 0.7 -0.0 -1.9
H 1.5 -2.7 -0.6

19
transition state, 151 kJ/mol above the reactant
C 1.4 2.7 1.4
O 0.3 1.7 1.4
C 0.2 1.1 0.2
O 0.9 1.4 -0.8
C -0.9 0.1 0.1
C -0.4 -1.2 -0.4
C -1.5 -2.2 -0.8
O 0.4 -1.0 -1.7
S 1.0 -2.0 0.5
H 1.3 3.1 2.4
H 2.3 2.2 1.3
H 1.2 3.5 0.7
H -1.7 0.5 -0.5
H -1.3 -0.1 1.1
H -2.2 -1.7 -1.4
H -2.0 -2.5 0.2
H -1.1 -3.1 -1.2
H 0.7 -0.0 -1.7
H 1.2 -1.6 -1.2

19
product, 29 kJ/mol relative to the reactant
C 1.5 2.4 1.7
O 0.3 1.6 1.5
C 0.3 1.1 0.3
O 1.0 1.4 -0.6
C -0.9 0.1 0.1
C -0.4 -1.4 0.3
C -1.4 -2.3 -0.3
O 0.2 -0.3 -2.7
S 1.0 -1.8 0.9
H 1.4 2.7 2.8
H 2.4 1.9 1.5
H 1.4 3.3 1.1
H -1.3 0.2 -0.8
H -1.6 0.3 0.9
H -1.4 -2.2 -1.4
H -2.4 -2.1 0.0
H -1.1 -3.4 -0.1
H 0.6 0.3 -2.2
H 0.8 -0.6 -3.4

Changing bonds at start, saddle and product (Å; atoms numbered as listed): C6-O8 1.40, 1.53, 3.21; S9-H19 1.34, 1.72, 4.53; O8-H19 2.71, 1.17, 0.96